Calculated reactions (electronic energies, gas phase; relative to separate molecules; closed-shell steps only)

reactant: C/C=C(\CC=O)N(C)O
product: C/C=C1\CC(O)ON1C
barrier: 36.4 ± 0.7 kcal/mol

reactant: C/C=C(\CC=O)N(C)O
product: C=C[C@@]1(N(C)O)C[C@H]1O
barrier: 47.5 ± 0.7 kcal/mol

reactant: C/C=C(\CC=O)N(C)O
product: C/N=C1/C[C@@H](O)O[C@@H]1C
barrier: 52.6 ± 0.7 kcal/mol

reactant: C/C=C(\CC=O)N(C)O
product: CC/C(CC=O)=[N+](\C)[O-]
barrier: 65.6 ± 0.7 kcal/mol

reactant: C=C1OP1C.FC1=C(Cl)S1
product: CP1O[C@@]12C[C@]2(Cl)C(F)=S
barrier: 3.9 ± 0.7 kcal/mol

reactant: C/C=C(/C=N)OC
product: COC1=CNC1C
barrier: 50.5 ± 0.5 kcal/mol

reactant: C/C=C(/C=N)OC
product: C=[O+][C-](C=N)CC
barrier: 58.3 ± 0.5 kcal/mol

reactant: C/C=C(/C=N)OC
product: CCC1(OC)C=N1
barrier: 63.1 ± 2.1 kcal/mol

reactant: C/C=C(/C=N)OC
product: CC=C=C=N.CO
barrier: 92.1 ± 0.6 kcal/mol

reactant: CNC(O)(Br)CP
product: C/[NH+]=C(\O)CP.[Br-]
barrier: 7.7 ± 0.5 kcal/mol

reactant: CNC(O)(Br)CP
product: CN.O=C(Br)CP
barrier: 37.3 ± 0.5 kcal/mol

reactant: CNC(O)(Br)CP
product: Br.CN/C(O)=C/P
barrier: 64.4 ± 0.5 kcal/mol

reactant: C=CCN(C)C(=C)C
product: C=CCC/C(C)=N\C
barrier: 37.1 ± 0.6 kcal/mol

reactant: C=CCN(C)C(=C)C
product: C=CCC/C(C)=N/C
barrier: 39.0 ± 0.6 kcal/mol

reactant: C=CCN(C)C(=C)C
product: C=C=C.CN=C(C)C
barrier: 67.7 ± 0.6 kcal/mol

reactant: C=CCN(C)C(=C)C
product: C=C1CCCCN1C
barrier: 101.3 ± 0.8 kcal/mol

reactant: C#CC1=C=CCC(Br)O1
product: C#CC#CC=C.O=CBr
barrier: 28.7 ± 0.7 kcal/mol

reactant: C#CC1=C=CCC(Br)O1
product: Br.C#CC1=C=CC=CO1
barrier: 46.3 ± 0.7 kcal/mol

reactant: C#CC1=C=CCC(Br)O1
product: C=C1C2=C1OC(Br)C=C2
barrier: 67.5 ± 0.7 kcal/mol

reactant: C#CC1=C=CCC(Br)O1
product: C=C=C=C=CCC(=O)Br
barrier: 69.2 ± 0.6 kcal/mol

reactant: NC(O)CCO.O[C@@H]1N[C@]1(O)F
product: NC(O)CCO.O=CNC(O)F
barrier: 50.3 ± 2.2 kcal/mol

reactant: N=C1CCSS1.NC(F)C=C=O
product: N=C1C[C@@H](C(=O)C[C@@H](N)F)SS1
barrier: 63.8 ± 0.8 kcal/mol